Computed reactant, transition state and product (electronic energies, gas phase; ±0.6 kcal/mol)

C=C(C)C(C)=C=CN → CC1=C(C)/C(=C\N)C1 (ring closure (ring of 4))

19
reactant, positions in Å
C -1.2 -1.6 -0.9
C -0.4 -1.2 0.1
C -0.5 -2.0 1.4
C 0.5 -0.1 0.0
C 1.8 -0.1 0.7
C 0.2 1.0 -0.7
C -0.2 2.1 -1.4
N -1.0 3.1 -0.9
H -1.9 -2.4 -0.8
H -1.1 -1.1 -1.9
H -1.2 -2.8 1.4
H -0.7 -1.3 2.2
H 0.5 -2.4 1.6
H 2.4 -1.0 0.4
H 1.7 -0.2 1.8
H 2.4 0.7 0.5
H 0.1 2.1 -2.5
H -1.0 3.2 0.1
H -0.6 4.0 -1.3

19
transition state, 34 kcal/mol above the reactant
C -0.8 -1.4 -1.1
C -0.2 -1.3 0.2
C -0.5 -2.1 1.3
C 0.5 -0.1 0.1
C 1.7 0.4 1.0
C -0.0 0.6 -1.0
C -0.5 1.7 -1.5
N -0.8 2.9 -0.8
H -1.7 -1.9 -1.3
H -0.1 -1.4 -2.0
H -1.5 -2.5 1.3
H -0.4 -1.6 2.3
H 0.2 -3.0 1.4
H 2.5 -0.3 0.9
H 1.4 0.3 2.0
H 1.9 1.4 0.8
H -0.8 1.7 -2.5
H -0.4 2.9 0.1
H -0.6 3.7 -1.3

19
product, -10 kcal/mol relative to the reactant
C -0.9 -1.0 -1.1
C -0.4 -1.2 0.4
C -0.5 -2.4 1.3
C 0.1 0.0 0.4
C 0.9 0.8 1.5
C -0.2 0.4 -0.9
C -0.1 1.4 -1.7
N 0.4 2.7 -1.4
H -1.9 -1.0 -1.2
H -0.4 -1.7 -1.8
H -1.6 -2.6 1.4
H -0.1 -2.1 2.3
H -0.0 -3.2 0.9
H 1.9 1.0 1.2
H 0.9 0.2 2.4
H 0.3 1.7 1.7
H -0.6 1.4 -2.7
H 1.0 2.7 -0.6
H 0.9 3.1 -2.1

Changing bonds at start, saddle and product (Å; atoms numbered as listed): C1-C6 2.95, 2.14, 1.53